Computed reactant, transition state and product (gas phase, no zero-point energy; from a machine-learned potential, ±0.5 kcal/mol)

COCO/C=C/C=[O+]/C → C=O.CO/C=C/C=[O+]/C (loss of formaldehyde)

Start (Å)
C -0.07 1.96 0.43
C 0.85 0.94 0.51
C 0.64 -0.14 -0.32
O 1.42 -1.15 -0.31
O 0.05 3.01 1.16
C -0.95 4.06 1.06
H -0.91 1.91 -0.26
H 1.69 0.98 1.19
H -0.22 -0.18 -0.99
H -0.41 4.99 0.98
H -1.54 4.04 1.97
H -1.58 3.90 0.19
C 1.12 -2.25 -1.30
O -0.20 -2.49 -1.38
C -0.71 -3.36 -0.34
H 1.48 -1.88 -2.26
H 1.72 -3.07 -0.91
H -0.59 -2.90 0.64
H -1.75 -3.51 -0.56
H -0.18 -4.31 -0.37

Saddle point (Å), 68.7 kcal/mol above the start
C -0.39 1.80 0.99
C 0.42 0.73 0.75
C -0.17 -0.46 0.28
O 0.47 -1.47 -0.03
O 0.08 2.95 1.36
C -0.87 4.01 1.58
H -1.47 1.72 0.86
H 1.49 0.80 0.88
H -1.27 -0.47 0.19
H -0.29 4.92 1.65
H -1.41 3.83 2.51
H -1.56 4.07 0.74
C 1.95 -2.28 -2.18
O 0.75 -2.28 -2.39
C -0.63 -3.09 -1.00
H 2.63 -1.93 -2.96
H 2.36 -2.61 -1.22
H -1.33 -2.58 -0.36
H -0.97 -3.32 -2.00
H 0.06 -3.78 -0.53

Product (Å), 7.6 kcal/mol from the start
C -0.27 1.41 0.93
C 0.35 0.22 1.25
C -0.13 -0.91 0.63
O 0.37 -2.06 0.89
O 0.11 2.52 1.45
C -0.61 3.73 1.13
H -1.09 1.43 0.22
H 1.17 0.18 1.96
H -0.94 -0.86 -0.09
H 0.13 4.49 0.94
H -1.22 3.99 1.99
H -1.23 3.57 0.25
C 1.05 -0.88 -3.17
O 0.42 -0.93 -2.14
C -0.16 -3.21 0.17
H 0.70 -0.30 -4.03
H 2.00 -1.42 -3.28
H -1.24 -3.22 0.27
H 0.14 -3.12 -0.87
H 0.28 -4.07 0.64

Changing bonds at start, saddle and product (Å; atoms numbered as listed): O4–C13 1.50, 2.72, 4.28; O14–C15 1.44, 2.12, 3.30; O4–C15 3.06, 2.19, 1.45


C=C1N=NCC(=O)C1C → CC1=NN=CC(=O)C1C ([1,5] hydrogen shift)

Start (Å)
C -0.04 -2.00 -0.72
C 0.51 -0.82 -0.44
N 1.89 -0.81 -0.05
N 2.25 -0.04 0.86
C 1.21 0.73 1.58
C 0.10 1.29 0.72
O -0.53 2.27 1.04
C -0.14 0.53 -0.56
C -1.61 0.51 -0.95
H 0.55 -2.90 -0.64
H -1.08 -2.09 -1.00
H 1.69 1.52 2.14
H 0.75 0.04 2.29
H 0.42 1.08 -1.33
H -2.20 -0.05 -0.22
H -1.99 1.53 -0.97
H -1.75 0.06 -1.93

Saddle point (Å), 53.3 kcal/mol above the start
C -0.02 -1.69 0.17
C 0.62 -0.72 -0.60
N 1.99 -0.69 -0.36
N 2.22 0.04 0.70
C 1.16 0.55 1.41
C 0.11 1.24 0.65
O -0.55 2.19 1.01
C -0.05 0.59 -0.76
C -1.50 0.59 -1.21
H 0.54 -2.58 0.42
H -1.10 -1.77 0.16
H 1.39 0.89 2.41
H 0.28 -0.82 1.18
H 0.55 1.23 -1.41
H -2.13 0.02 -0.53
H -1.87 1.61 -1.22
H -1.60 0.17 -2.21

Product (Å), -9.1 kcal/mol from the start
C -0.06 -1.97 -0.70
C 0.57 -0.73 -0.15
N 1.73 -0.85 0.39
N 2.40 0.29 0.88
C 1.76 1.38 1.06
C 0.33 1.57 0.71
O -0.33 2.48 1.17
C -0.19 0.57 -0.29
C -1.70 0.46 -0.26
H 0.63 -2.80 -0.57
H -0.29 -1.84 -1.76
H 2.29 2.21 1.51
H -0.99 -2.19 -0.19
H 0.13 0.98 -1.26
H -2.04 -0.02 0.66
H -2.14 1.45 -0.30
H -2.07 -0.13 -1.10

Bond lengths, start to saddle to product (Å; atoms in order): C5–H13 1.09, 1.65, 4.68; C1–H13 3.72, 1.37, 1.09